Loss of water, calculated (gas phase, no zero-point energy; closed-shell steps only; from a machine-learned potential, ±0.7 kcal/mol)

(barrier; kcal/mol)
- CCC(=O)C(C)(O)S → CCC(=O)C(C)=S.O: 44
- COC1=C(P)C(O)C1 → COC1=C(P)C=C1.O: 75
- CO[C@@H]1C[C@@](O)(CO)N=N1 → COC1C=C(CO)N=N1.O: 74
- C/C(CF)=C(\C)C1(O)CC1 → CC(=C1CC1)/C(C)=C\F.O: 76
- CCC(O)(CCN)C(=S)CF → C/C=C(/CCN)C(=S)CF.O: 72
- C=C=C(N)C(O)(O)C#CC → C=C=C(N)C(=O)C#CC.O: 46
- OCC/C(CO)=C(/Cl)NCF → C=C/C(CO)=C(/Cl)NCF.O: 74
- CCC[C@@](C)(CN)[C@H](C)CO → C=C(C)C(C)(CN)CCC.O: 72
- CCC(CCO)[SiH2]S → C=CC(CC)[SiH2]S.O: 72
- NCC1(O)NCCS1 → NCC1=NCCS1.O: 47